Easiest reactions found, calculated (gas phase, no zero-point energy; reactants and products apart; closed-shell steps only)

reactant: C=CC(=C)C.CC(=O)OO
product: C=C(C)C1CO1.CC(=O)O
barrier: 17.5 ± 0.4 kcal/mol
reaction energy: -44.9 ± 0.4 kcal/mol

reactant: C=CC(=C)C.CC(=O)OO
product: CC1=CCC(C)(OO)OC1
barrier: 38.6 ± 0.4 kcal/mol
reaction energy: -8.9 ± 0.4 kcal/mol

reactant: C=CC(=C)C.CC(=O)OO
product: C=CC(=C)CC(C)(O)OO
barrier: 39.0 ± 0.4 kcal/mol
reaction energy: 2.5 ± 0.4 kcal/mol

reactant: C=CC(=C)C.CC(=O)OO
product: C=C(OO)OC(C)C(=C)C
barrier: 46.6 ± 0.4 kcal/mol
reaction energy: 14.7 ± 0.4 kcal/mol

---

reactant: CC(C)(N)C#CNCO
product: C=O.CC(C)(N)C=C=N
barrier: 38.6 ± 0.6 kcal/mol
reaction energy: 6.3 ± 0.6 kcal/mol

reactant: CC(C)(N)C#CNCO
product: C=O.CC(C)(N)C#CN
barrier: 50.3 ± 0.6 kcal/mol
reaction energy: 18.4 ± 0.6 kcal/mol

reactant: CC(C)(N)C#CNCO
product: CC(C)([NH3+])C#C[N-]CO
barrier: 51.8 ± 0.6 kcal/mol
reaction energy: 35.0 ± 0.6 kcal/mol

reactant: CC(C)(N)C#CNCO
product: C=NC#CC(C)(C)N.O
barrier: 59.2 ± 0.6 kcal/mol
reaction energy: 13.8 ± 0.6 kcal/mol

reactant: CC(C)(N)C#CNCO
product: CC(C)(N)C(=C=N)CO
barrier: 66.5 ± 0.6 kcal/mol
reaction energy: -15.6 ± 0.6 kcal/mol

---

reactant: COC(=O)C(C=O)CC(F)(F)F
product: COC(=O)/C(=C\O)CC(F)(F)F
barrier: 63.0 ± 0.8 kcal/mol
reaction energy: -4.5 ± 0.8 kcal/mol

reactant: COC(=O)C(C=O)CC(F)(F)F
product: CO.O=C=C(C=O)CC(F)(F)F
barrier: 70.3 ± 0.8 kcal/mol
reaction energy: 33.8 ± 0.8 kcal/mol

reactant: COC(=O)C(C=O)CC(F)(F)F
product: COC(=O)CCC(F)(F)F.[C-]#[O+]
barrier: 73.7 ± 0.8 kcal/mol
reaction energy: -3.0 ± 0.8 kcal/mol

reactant: COC(=O)C(C=O)CC(F)(F)F
product: COC(=O)C(C=O)C=C(F)F.F
barrier: 77.7 ± 0.8 kcal/mol
reaction energy: 33.1 ± 0.8 kcal/mol

reactant: COC(=O)C(C=O)CC(F)(F)F
product: O=CCOC(=O)CCC(F)(F)F
barrier: 103.7 ± 0.8 kcal/mol
reaction energy: -1.7 ± 0.8 kcal/mol

---

reactant: O=C(CS)OO.O=COO
product: O=CO.O=[SH]CC(=O)OO
barrier: 17.5 ± 0.7 kcal/mol
reaction energy: -37.6 ± 0.7 kcal/mol

reactant: O=C(CS)OO.O=COO
product: O=COOC(O)(CS)OO
barrier: 38.2 ± 0.7 kcal/mol
reaction energy: -5.1 ± 0.7 kcal/mol

reactant: O=C(CS)OO.O=COO
product: O=C(CSC(O)OO)OO
barrier: 38.2 ± 0.7 kcal/mol
reaction energy: -0.6 ± 0.7 kcal/mol